Lowest calculated barriers found (gas phase, electronic energies; reactants and products apart; closed-shell steps only; machine-learned potential)

product, barrier, reaction energy (eV)

# CC#CC(=C=O)CO
C=O.CC=C=C=C=O	2.24 ± 0.01	1.18 ± 0.01
CC#CC1COC1=O	2.82 ± 0.01	-0.60 ± 0.01
C=O.CC#CC=C=O	2.90 ± 0.01	0.85 ± 0.01
CC#CC1=C(O)OC1	3.07 ± 0.02	0.53 ± 0.01
C=C=C1C(O)=C1CO	3.12 ± 0.01	2.07 ± 0.01
C=CC#CCO.[C-]#[O+]	3.31 ± 0.02	0.21 ± 0.01
CC1=C=C(C=O)CO1	4.53 ± 0.02	0.82 ± 0.01

# CNNCCCl.S=C=C=CCCl
CN[NH+](CCCl)C([S-])=C=CCCl	0.05 ± 0.04	-0.42 ± 0.04
C[NH+](NCCCl)C(C#C[S-])CCl	0.32 ± 0.04	-0.02 ± 0.04

# CCOC1N=CC=C1C
CCOC1=NC=CC1C	1.13 ± 0.03	-0.39 ± 0.03
CCOc1[nH]ccc1C	1.61 ± 0.03	-0.53 ± 0.03
CCOC1(C)C=CN=C1	1.80 ± 0.03	0.37 ± 0.03
CC1=CCN=C1.CC=O	2.00 ± 0.03	0.22 ± 0.03

# C=C1CCOC(=S)C1
C=CC(=C)CC(=O)S	2.59 ± 0.03	0.02 ± 0.02
C=C(CC=O)CC=S	3.16 ± 0.02	0.62 ± 0.02
C=C(C=C=S)CCO	3.17 ± 0.02	0.92 ± 0.02
C=CC(=C)CC(O)=S	3.18 ± 0.03	0.13 ± 0.02
S=C1OCC[C@H]2C[C@@H]12	4.49 ± 0.02	0.21 ± 0.02

# CC#CC(=O)C(C)C(=N)OC
C=C=C=C(O)C(C)C(=N)OC	2.69 ± 0.03	0.74 ± 0.03
CC#C[C@]1(O)N=C(OC)[C@H]1C	3.02 ± 0.03	0.73 ± 0.03
COC1=NC(C)=CC(=O)C1C	3.43 ± 0.04	-1.70 ± 0.03

# BC(NO)C(C)(C)NC
BCNO.CN=C(C)C	1.96 ± 0.03	0.68 ± 0.03
BC(=N)C(C)(C)NC.O	2.01 ± 0.03	-1.06 ± 0.03

# C[C@@](N)(C=O)S[C@@](C)(N)CN
C=C(N)C=O.CC(N)(S)CN	1.93 ± 0.03	0.69 ± 0.03
C[C@](N)(CN)S[C@]1(C)N[C@H]1O	3.08 ± 0.03	0.76 ± 0.03
C=C(C=O)SC(C)(N)CN.N	3.29 ± 0.03	0.72 ± 0.03

# CN/C(=C(/C)N)N(C)N
CN/C(C(C)N)=[N+](\C)[NH-]	1.70 ± 0.03	0.57 ± 0.03
C[N-]/C(=C(/C)N)[NH+](C)N	2.32 ± 0.03	1.69 ± 0.03
C=N/C(NC)=C(\C)N.N	3.00 ± 0.03	-0.60 ± 0.03

# CCS[C@H](C)[C@](C)(Cl)PC
CCSC(C)C(C)=[PH](C)Cl	1.86 ± 0.03	0.28 ± 0.03
C=CC(C)(Cl)PC.CCS	3.00 ± 0.09	0.93 ± 0.03
C=C.CP[C@@](C)(Cl)[C@@H](C)S	3.01 ± 0.04	1.00 ± 0.03

# CCC[C@H](N)[C@@H](N)C(=O)F
CCCC(N)C(N)=C=O.F	2.73 ± 0.03	1.56 ± 0.03
CCC/C(N)=C\C(=O)F.N	3.28 ± 0.03	0.09 ± 0.03
CCCCN.N=CC(=O)F	4.61 ± 0.03	1.17 ± 0.03
CCC.N=CC(N)C(=O)F	4.87 ± 0.03	1.04 ± 0.03

# CC/C(C)=C/C(C)=N/C
C=C(/C=C(/C)NC)CC	1.24 ± 0.03	0.10 ± 0.03
CCC(C)=C=C(C)NC	2.80 ± 0.03	0.67 ± 0.03
C/C=C(C)\C=C(/C)NC	3.35 ± 0.03	-0.01 ± 0.03
C=C1CC(C)(CC)N1C	3.45 ± 0.03	0.30 ± 0.03
CN/C(C)=C/C1(C)CC1	3.66 ± 0.03	0.45 ± 0.03
C.C=C(C=C=NC)CC	3.82 ± 0.09	1.12 ± 0.03

# CC(=O)[C@]1(N)C[C@H](O)C1=O
CC(=O)/C(N)=C(\O)CC=O	1.60 ± 0.03	-0.63 ± 0.03
CC(=O)C1(N)CC(O)=C1O	3.04 ± 0.03	0.26 ± 0.03